Calculated start, saddle point and product (gas phase, no zero-point energy; from a machine-learned potential, ±0.5 kcal/mol)

CSC1CCOC1 → C1=COCC1.CS (loss of methanethiol)

Start (Å)
C 1.232 -2.351 -0.362
S -0.430 -1.666 -0.434
C -0.184 -0.181 0.567
C 0.610 0.923 -0.149
C -0.497 1.835 -0.649
O -1.444 1.829 0.408
C -1.563 0.474 0.810
H 1.964 -1.640 -0.736
H 1.486 -2.646 0.654
H 1.243 -3.232 -1.001
H 0.287 -0.479 1.502
H 1.244 0.536 -0.944
H 1.230 1.462 0.568
H -0.190 2.862 -0.819
H -0.947 1.434 -1.564
H -1.861 0.456 1.855
H -2.330 -0.029 0.213

Saddle point (Å), 69.1 kcal/mol above the start
C 0.271 -3.037 -1.367
S 0.030 -1.585 -0.304
C 0.240 0.512 1.343
C 0.908 1.617 0.592
C -0.183 1.990 -0.414
O -1.422 1.630 0.215
C -1.132 0.520 1.020
H 1.003 -2.824 -2.144
H 0.582 -3.903 -0.786
H -0.683 -3.258 -1.844
H 0.695 -0.105 2.100
H 1.843 1.329 0.120
H 1.111 2.439 1.287
H -0.231 3.050 -0.645
H -0.066 1.410 -1.330
H -1.896 0.327 1.765
H -1.217 -0.524 0.309

Product (Å), 17.2 kcal/mol from the start
C 0.372 -2.957 -1.941
S 0.679 -1.588 -0.799
C 0.060 0.751 1.803
C 0.792 1.631 0.822
C -0.339 1.989 -0.156
O -1.584 1.619 0.488
C -1.244 0.832 1.548
H 1.198 -2.960 -2.648
H 0.354 -3.909 -1.419
H -0.553 -2.809 -2.489
H 0.506 0.196 2.610
H 1.604 1.115 0.311
H 1.211 2.512 1.312
H -0.397 3.046 -0.395
H -0.264 1.406 -1.073
H -2.078 0.382 2.062
H -0.468 -1.668 -0.120

Bond lengths, start to saddle to product (Å; atoms in order): S2–C3 1.81, 2.67, 3.55; C7–H17 1.10, 1.27, 3.10; S2–H17 2.59, 1.75, 1.34